Computed reactions, easiest found (gas phase, no zero-point energy; reactants and products apart; closed-shell steps only)

{
  "reactant": "COC1=C(O)C=CC1CCl",
  "reactions_kcal_mol": [
    {
      "product": "COC1=C(CCl)CC=C1O",
      "reaction_energy": -3.4,
      "barrier": 30.9,
      "error": 0.7,
      "type": "[1,5] hydrogen shift"
    },
    {
      "product": "COC1C(O)=CC=C1CCl",
      "reaction_energy": 2.0,
      "barrier": 35.6,
      "error": 0.7,
      "type": "[1,5] hydrogen shift"
    },
    {
      "product": "COC1=CC(CCl)C=C1O",
      "reaction_energy": -6.1,
      "barrier": 46.6,
      "error": 0.7,
      "type": "[1,5] shift of a group"
    },
    {
      "product": "C[C@]1(O)C=C[C@@H](CCl)C1=O",
      "reaction_energy": -21.8,
      "barrier": 48.6,
      "error": 2.1,
      "type": "[1,3] shift of a group"
    },
    {
      "product": "COC1(CCl)C=CC=C1O",
      "reaction_energy": 3.4,
      "barrier": 49.9,
      "error": 0.7,
      "type": "[1,5] shift of a group"
    },
    {
      "product": "OC1=CC[C@H](CCl)[C@@]12CO2",
      "reaction_energy": 0.0,
      "barrier": 77.5,
      "error": 0.7
    }
  ]
}

* * *

{
  "reactant": "CC1(N=O)C=C1.COCC(N)S",
  "reactions_kcal_mol": [
    {
      "product": "COCC(N)SN(O)C1(C)C=C1",
      "reaction_energy": -12.3,
      "barrier": 38.5,
      "error": 2.2,
      "type": "addition"
    }
  ]
}

* * *

{
  "reactant": "C=C/C(=C\\OCC)CC",
  "reactions_kcal_mol": [
    {
      "product": "CCC/C=C(\\C=O)CC",
      "reaction_energy": -16.5,
      "barrier": 58.7,
      "error": 0.4,
      "type": "[1,5] shift of a group"
    },
    {
      "product": "C=CC1(COCC)CC1",
      "reaction_energy": 12.6,
      "barrier": 77.6,
      "error": 2.0
    },
    {
      "product": "C=CC(C=O)(CC)CC",
      "reaction_energy": -12.1,
      "barrier": 78.2,
      "error": 2.0,
      "type": "[1,3] shift of a group"
    },
    {
      "product": "CCC1=COC(C)CC1",
      "reaction_energy": -22.4,
      "barrier": 92.9,
      "error": 0.4
    }
  ]
}

* * *

{
  "reactant": "CC(C)C(N)(Cl)C(=O)Cl",
  "reactions_kcal_mol": [
    {
      "product": "CC(C)C(=N)C(O)(Cl)Cl",
      "reaction_energy": 12.3,
      "barrier": 28.2,
      "error": 0.6
    },
    {
      "product": "CC(C)C(=N)C(=O)Cl.Cl",
      "reaction_energy": 14.7,
      "barrier": 31.2,
      "error": 0.7,
      "type": "loss of hydrogen chloride"
    },
    {
      "product": "C=CC.N/C(Cl)=C(\\O)Cl",
      "reaction_energy": 44.9,
      "barrier": 65.0,
      "error": 0.6,
      "type": "loss of propene"
    }
  ]
}

* * *

{
  "reactant": "CN1NC1CF.Cc1cnc(=O)oc1",
  "reactions_kcal_mol": [
    {
      "product": "C[C@H]1C=NC(=O)O[C@@H]1N1[C@H](CF)N1C",
      "reaction_energy": -12.5,
      "barrier": 42.1,
      "error": 1.0,
      "type": "addition"
    }
  ]
}

* * *

{
  "reactant": "C#CCCS(=O)(=O)Cl",
  "reactions_kcal_mol": [
    {
      "product": "C#CCC=S(=O)=O.Cl",
      "reaction_energy": 37.7,
      "barrier": 59.5,
      "error": 0.6,
      "type": "loss of hydrogen chloride"
    },
    {
      "product": "C#CCC=S(=O)(O)Cl",
      "reaction_energy": 45.8,
      "barrier": 69.2,
      "error": 0.6,
      "type": "[1,3] hydrogen shift"
    },
    {
      "product": "C=C=COS(=C)(=O)Cl",
      "reaction_energy": 58.5,
      "barrier": 78.7,
      "error": 0.6,
      "type": "[3,3] sigmatropic shift"
    },
    {
      "product": "C=C1CC1S(=O)(=O)Cl",
      "reaction_energy": 4.6,
      "barrier": 85.4,
      "error": 0.6
    }
  ]
}

* * *

{
  "reactant": "CCC=C=CN(C)CC",
  "reactions_kcal_mol": [
    {
      "product": "C#CCN(C)CC.C=C",
      "reaction_energy": 31.2,
      "barrier": 62.1,
      "error": 0.7,
      "type": "loss of ethylene"
    },
    {
      "product": "C=C.CCC=C=CNC",
      "reaction_energy": 22.1,
      "barrier": 74.6,
      "error": 0.6,
      "type": "loss of ethylene"
    }
  ]
}

* * *

{
  "reactant": "SC1ONCS1",
  "reactions_kcal_mol": [
    {
      "product": "S=CONCS",
      "reaction_energy": 6.1,
      "barrier": 37.6,
      "error": 0.4
    },
    {
      "product": "ONCSC=S",
      "reaction_energy": 5.4,
      "barrier": 39.5,
      "error": 0.5
    },
    {
      "product": "C=[NH+][O-].S=CS",
      "reaction_energy": 28.7,
      "barrier": 52.8,
      "error": 2.0,
      "type": "retro-[3+2] cycloaddition"
    },
    {
      "product": "O=NCS[CH-][SH2+]",
      "reaction_energy": 69.9,
      "barrier": 70.6,
      "error": 0.4
    }
  ]
}

* * *

{
  "reactant": "C=NC(=C)SCC=N",
  "reactions_kcal_mol": [
    {
      "product": "C=CNCC(=S)N=C",
      "reaction_energy": 0.4,
      "barrier": 34.4,
      "error": 0.6,
      "type": "[3,3] sigmatropic shift"
    },
    {
      "product": "C1N=C2CC(CS2)N1",
      "reaction_energy": -0.1,
      "barrier": 39.5,
      "error": 0.7
    },
    {
      "product": "C1NC2CN=C1SC2",
      "reaction_energy": 26.4,
      "barrier": 51.7,
      "error": 0.6
    },
    {
      "product": "C=C=N.C=NC(C)=S",
      "reaction_energy": 19.6,
      "barrier": 59.9,
      "error": 0.6
    },
    {
      "product": "C/N=C1\\CC(=N)CS1",
      "reaction_energy": -24.2,
      "barrier": 66.1,
      "error": 0.6
    }
  ]
}

* * *

{
  "reactant": "N=NC1C=CC1.NNC=C1CC1",
  "reactions_kcal_mol": [
    {
      "product": "N=N[C@H]1CC[C@H]1C1(/C=N\\N)CC1",
      "reaction_energy": -49.4,
      "barrier": 33.2,
      "error": 0.8,
      "type": "addition"
    }
  ]
}

* * *

{
  "reactant": "C=C1CC1=C=C1C=CC1",
  "reactions_kcal_mol": [
    {
      "product": "C=CC=C=C=C1CC1=C",
      "reaction_energy": -4.9,
      "barrier": 33.7,
      "error": 0.4,
      "type": "ring opening"
    }
  ]
}

* * *

{
  "reactant": "BC(=O)C(C)(O)O",
  "reactions_kcal_mol": [
    {
      "product": "CC(O)(O)[BH2-]C#[O+]",
      "reaction_energy": -18.6,
      "barrier": 13.6,
      "error": 0.5,
      "type": "[1,2] shift of a group"
    },
    {
      "product": "CC(O)(O)C1BO1",
      "reaction_energy": -19.5,
      "barrier": 43.9,
      "error": 0.5
    }
  ]
}